Isomers, calculated energies in kcal/mol (electronic energies, gas phase; best shapes found; machine-learned potential, ±0.6 kcal/mol)

isomer,energy
C=C1CC(Cl)=C1C,0.0
C#C/C(C)=C(\C)Cl,5.8
C=C=C(C)C(=C)Cl,7.9
C=C1C/C1=C(\C)Cl,21.5

isomer,energy
CCO[Si](C)(C)C,0.0
CCO[SiH](C)CC,14.2
CCOC[SiH](C)C,47.8

isomer,energy
C/C=C1/C(=N)CCC1=O,0.0
N=C1CCC2=C1CCO2,5.4
N#CCCC1=CCCO1,5.8
NC1=C2CCOC2=CC1,12.6
NC1=CCC2=C1CCO2,15.4

isomer,energy
CC(Cl)(CO)/C(Cl)=N\O,0.0
C[C@@](O)(CCl)[C@@H](Cl)N=O,8.8
C[C@](Cl)(CO)[C@@H](Cl)N=O,11.0

isomer,energy
CC(C)[C@H]1CC[C@@H](C)S1,0.0
C=C(S)CCCC(C)C,19.9
C/C=C/CC(S)C(C)C,21.1

isomer,energy
C[C@H]1COC(=N)[C@@H]1C,0.0
CCC1COC(=N)C1,2.4
CCC1(C)COC1=N,17.6
CCC(C)COC#N,22.0